Computed activation energies (gas phase, electronic energies; closed-shell steps only)

reactant: C=C[CH:1]([O:2]C(CO)=[O:3])[CH2:4]C
product: C=C/[CH:1]=[CH:4]/C.OCC(=[O:2])[OH:3]
bonds: broken C1–O2, C4–H5; formed O3–H5
barrier: 2.10 ± 0.02 eV

reactant: CCC(OC(=O)C[OH:3])[CH:2]=[CH2:1]
product: CCC1OC(=O)C[O:3][CH2:1][CH2:2]1
bonds: broken O3–H4; formed C1–O3, C2–H4
barrier: 3.20 ± 0.02 eV

* * *

reactant: CC([CH:3](N)[C:2]#[C:1]C)=[S:4]
product: Cc1[c:3](N)[cH:2][c:1](C)[s:4]1
bonds: broken C3–H5; formed C1–S4, C2–H5
barrier: 1.69 ± 0.02 eV

reactant: C[C:3](C(N)[C:2]#C[CH3:1])=[S:4]
product: C[C@@:3]1([SH:4])[C@H](N)[C:2]1=C=[CH2:1]
bonds: broken C1–H5; formed C2–C3, S4–H5
barrier: 1.93 ± 0.03 eV

reactant: C[C:1]#C[CH:2](N)[C:3](C)=S
product: C[C:1](=C=[CH:2]N)[C:3](C)=S
bonds: broken C2–C3; formed C1–C3
barrier: 1.93 ± 0.03 eV

reactant: CC#CC(N)C([CH3:1])=[S:2]
product: CC#CC(N)C(=[CH2:1])[SH:2]
bonds: broken C1–H3; formed S2–H3
barrier: 2.63 ± 0.09 eV

reactant: CC#C[CH:1]([NH2:2])[C:3](C)=S
product: CC#C[CH:1]=[NH:2].C[CH:3]=S
bonds: broken C1–C3, N2–H4; formed C3–H4
barrier: 3.09 ± 0.09 eV

* * *

reactant: CCO[C:1]1(N=O)[CH2:2][O:3]1
product: CCO[C:1]#[N+][O-].[CH2:2]=[O:3]
bonds: broken C1–C2, C1–O3
barrier: 1.52 ± 0.09 eV

reactant: CCO[C:1]1(N=[O:2])O[CH2:3]1
product: CCO[C:1]1=N[O:2][CH2:3]O1
bonds: broken C1–C3; formed O2–C3
barrier: 1.61 ± 0.09 eV

reactant: CCO[C:1]1([N:2]=O)[CH2:3][O:4]1
product: CCO[C:1]([CH2:3][N:2]=O)=[O:4]
bonds: broken C1–N2, C3–O4; formed N2–C3
barrier: 1.84 ± 0.09 eV

reactant: C[CH2:1][O:2][C:3]1(N=O)C[O:4]1
product: C[CH2:1][O:4]C[C:3](N=O)=[O:2]
bonds: broken C1–O2, C3–O4; formed C1–O4
barrier: 2.99 ± 0.03 eV

* * *

reactant: COC(=O)[CH:2](C=[CH2:1])[O:3]C(CC1CC1)=[O:4]
product: COC(=O)/[CH:2]=C/[CH2:1][O:4]C(CC1CC1)=[O:3]
bonds: broken C2–O3; formed C1–O4
barrier: 3.05 ± 0.03 eV

* * *

reactant: COC(/C=[CH:2]/Cc1ccccc1)=[CH2:1]
product: COC1=C[CH:2](Cc2ccccc2)[CH2:1]1
bonds: formed C1–C2
barrier: 2.02 ± 0.02 eV

* * *

reactant: CC(=C=N)C(=[CH2:1])[C@H:2](Cl)[C@@H:3](C)[OH:4]
product: CC(=C=N)/C([CH3:1])=[CH:2]\Cl.C[CH:3]=[O:4]
bonds: broken C2–C3, O4–H5; formed C1–H5
barrier: 2.06 ± 0.03 eV

reactant: CC(C([C@H](Cl)[C@@H](C)[OH:3])=[CH2:1])=[C:2]=N
product: CC1=C([CH3:1])[C@H](Cl)[C@@H](C)[O:3][C:2]1=N
bonds: broken O3–H4; formed C1–H4, C2–O3
barrier: 3.02 ± 0.03 eV

reactant: C=C(C(C)=C=N)[C@H](Cl)[C@@H:1]([CH3:2])[OH:3]
product: C=C(C(C)=C=N)C(Cl)[CH:1]=[CH2:2].[OH2:3]
bonds: broken C1–O3, C2–H4; formed O3–H4
barrier: 3.17 ± 0.03 eV

reactant: CC(=C=N)[C:2]([C@H](Cl)[C@H](O)[CH3:3])=[CH2:1]
product: CC(=C=N)[C@:2]1([CH3:1])[C@H](Cl)[C@H](O)[CH2:3]1
bonds: broken C3–H4; formed C1–H4, C2–C3
barrier: 3.39 ± 0.10 eV

reactant: CC(C([C@H](Cl)[C@@H](C)[OH:3])=[CH2:1])=[C:2]=N
product: C/C(=C1/[C@H](Cl)[C@@H](C)[O:3][CH2:1]1)[CH:2]=N
bonds: broken O3–H4; formed C1–O3, C2–H4
barrier: 3.69 ± 0.03 eV

* * *

reactant: CC([O:3][CH:2](C=[CH2:1])c1ccco1)=[O:4]
product: CC(=[O:3])[O:4][CH2:1]/C=[CH:2]/c1ccco1
bonds: broken C2–O3; formed C1–O4
barrier: 1.69 ± 0.02 eV

reactant: CC([O:3][CH:2](C=[CH2:1])c1ccco1)=[O:4]
product: CC(=[O:3])[O:4][CH2:1]/C=[CH:2]\c1ccco1
bonds: broken C2–O3; formed C1–O4
barrier: 1.92 ± 0.02 eV

reactant: C=CC(OC(=[O:1])[CH3:2])[c:3]1occ[cH:4]1
product: C=C[C@H]1OC(=[CH2:2])[O:1][C@H:4]2C=CO[C@H:3]12
bonds: broken C2–H5; formed O1–C4, C3–H5
barrier: 3.73 ± 0.02 eV

reactant: C=[CH:1][CH:2](OC(C)=O)c1cc[cH:3]o1
product: C=[CH:1][CH:3]1C=C/C(=[CH:2]/OC(C)=O)O1
bonds: broken C1–C2; formed C1–C3
barrier: 4.01 ± 0.09 eV

* * *

reactant: C/N=C1\[CH2:1][C:2]1(C)[O:3]C
product: C/N=C1[CH:1]=[C:2]\1C.C[OH:3]
bonds: broken C1–H4, C2–O3; formed O3–H4
barrier: 2.76 ± 0.02 eV

reactant: C/N=C1\C[C:1]1([CH3:2])[O:3]C
product: C/N=C1\C[C:1]1=[CH2:2].C[OH:3]
bonds: broken C1–O3, C2–H4; formed O3–H4
barrier: 3.32 ± 0.02 eV